Isomers, calculated energies in kcal/mol (electronic energies, gas phase; best shapes found; ±0.7 kcal/mol)

isomer,energy
CC(=[OH+])c1ccc(F)cc1,0.0
C=C(O)C1=C[CH+]C(F)=CC1,35.6
C=C([OH2+])c1ccc(F)cc1,38.8

isomer,energy
C#CCC(CBr)OC(C)=O,0.0
C#CCC(CBr)OC(=C)O,28.6
C[C@]1(O)C=C=C[C@H](CBr)O1,33.3